Calculated reaction path (electronic energies, gas phase; from a machine-learned potential, ±0.6 kcal/mol)

C=C(CC(C)N)C(C)=O → C=C(C)C(C)=O.CC=N

Reactant (Å):
C 0.84 -1.13 1.53
C -0.13 -0.73 0.71
C -0.52 0.71 0.56
C 0.07 1.35 -0.71
C -0.44 2.77 -0.88
N 1.53 1.38 -0.74
C -0.86 -1.70 -0.16
C -0.47 -3.16 -0.12
O -1.75 -1.32 -0.88
H 1.14 -2.17 1.61
H 1.36 -0.42 2.17
H -1.61 0.78 0.51
H -0.18 1.28 1.42
H -0.25 0.76 -1.57
H -1.53 2.79 -0.90
H -0.11 3.39 -0.04
H -0.06 3.21 -1.79
H 1.91 0.45 -0.58
H 1.88 1.96 0.02
H -1.11 -3.70 -0.82
H -0.59 -3.57 0.88
H 0.57 -3.29 -0.42

Transition state (Å), 51.0 kcal/mol above it:
C 0.94 -0.81 1.17
C -0.39 -0.66 0.70
C -0.95 0.60 0.65
C 0.28 1.36 -0.87
C -0.11 2.81 -0.73
N 1.53 0.96 -0.65
C -1.01 -1.71 -0.18
C -0.45 -3.11 -0.14
O -1.94 -1.43 -0.91
H 1.38 -1.80 1.17
H 1.22 -0.21 2.03
H -1.93 0.73 0.22
H -0.63 1.33 1.38
H -0.25 0.81 -1.64
H -1.19 2.94 -0.70
H 0.32 3.24 0.18
H 0.28 3.38 -1.58
H 1.47 -0.10 0.18
H 2.02 1.66 -0.09
H -1.08 -3.76 -0.74
H -0.39 -3.47 0.88
H 0.57 -3.11 -0.55

Product (Å), at +14.8 kcal/mol:
C 0.90 -0.76 1.91
C -0.39 -0.30 1.32
C -1.09 0.73 1.81
C 0.59 0.82 -1.91
C -0.22 2.08 -1.81
N 1.62 0.52 -1.22
C -0.95 -1.01 0.11
C -0.28 -2.29 -0.31
O -1.89 -0.55 -0.51
H 0.83 -1.78 2.29
H 1.20 -0.12 2.73
H -2.02 1.03 1.35
H -0.74 1.28 2.68
H 0.24 0.08 -2.62
H -1.24 1.82 -1.52
H 0.20 2.76 -1.08
H -0.27 2.57 -2.78
H 1.70 -0.76 1.16
H 1.84 1.28 -0.58
H -0.82 -2.71 -1.14
H -0.25 -3.00 0.52
H 0.75 -2.07 -0.60

Changing bonds at start, saddle and product (Å; atoms numbered as listed): C3–C4 1.54, 2.10, 4.08; N6–H18 1.01, 1.35, 2.70; C1–H18 2.85, 1.33, 1.09